Lowest calculated barriers found (electronic energies, gas phase; reactants and products apart; ±3 kJ/mol)

product, reaction energy, barrier (kJ/mol)

Reactions of C/C(=C(/N)Cl)C(C)N
CC(=C=N)C(C)N.Cl	105	172
C/C=C(/N)Cl.CC=N	90	359


Reactions of C=CC=C=NN.CC1(F)CBC1
CC1(F)CB(C/C=C\C=N/N)C1	-195	55
C/C=C\C(CC1(F)CBC1)=N/N	-156	241


Reactions of C/N=C/C#CN.OC1C=C1CF
C/N=C/C(=C=N)[C@@H]1[C@H](O)[C@H]1CF	-270	74
C/N=C/C(=C=N)[C@@]1(CF)C[C@@H]1O	-262	83
CN1C=C=C(N)[C@@H]2[C@@H](O)[C@@]21CF	-189	103


Reactions of NC(N)(P)C#CNCCO
N.NC(=P)C#CNCCO	10	196
C=CO.N=C=CC(N)(N)P	6	221
C#CNCCO.N=C(N)P	37	225
N.N=C(P)C#CNCCO	28	244
C=CNC#CC(N)(N)P.O	42	311
NC(N)=C(P)/C=N\CCO	-158	320
C=CO.NC#CC(N)(N)P	62	349


Reactions of CO[C@@](C)(CN=O)[C@H](N)O
COC(C)(C=O)CN=O.N	50	178
COC(C)(C=N)CN=O.O	57	253
CO[C@@](C)(/C=N\O)[C@H](N)O	-65	265
C=C(CN=O)C(N)O.CO	76	268


Reactions of CC(C)C1=NCC(O)PC1
CC(C)C1=NCC=PC1.O	31	206
CC(C)/C(CP)=N/CC=O	56	281
CC(C)C1=NCC(PO)C1	-74	307
C/N=C(\C=[PH]=CO)C(C)C	248	413